Computed reactions, easiest found (gas phase, electronic energies; products apart, ions in contact; machine-learned potential)

From C[C@@H]1OCN[C@@]1(O)F
* CC1OCNC1=O.F, activation energy 24.8 ± 0.6 kcal/mol, ΔE -2.0 ± 0.6 kcal/mol
* CC(OCN)C(=O)F, activation energy 37.4 ± 0.6 kcal/mol, ΔE -0.9 ± 0.6 kcal/mol
* CC1OCN=C1F.O, activation energy 60.3 ± 0.6 kcal/mol, ΔE 14.6 ± 0.6 kcal/mol
* C=N[C@@](O)(F)[C@H](C)O, activation energy 64.0 ± 0.6 kcal/mol, ΔE 7.2 ± 0.6 kcal/mol

* * *

From S=C(Br)[C@@]12C[C@@H]1C2=S
* C=CC(=C=S)C(=S)Br, activation energy 29.7 ± 0.6 kcal/mol, ΔE -23.8 ± 0.6 kcal/mol
* C=C(C=C=S)C(=S)Br, activation energy 35.9 ± 0.6 kcal/mol, ΔE -18.6 ± 0.6 kcal/mol
* S=C=C1C/C1=C(/S)Br, activation energy 46.5 ± 0.6 kcal/mol, ΔE 9.0 ± 0.6 kcal/mol

* * *

From CC([O-])(O)F
* CC(=O)[O-].F, activation energy 2.8 ± 0.3 kcal/mol, ΔE -31.6 ± 0.3 kcal/mol
* C=C([O-])F.O, activation energy 26.8 ± 0.4 kcal/mol, ΔE 1.0 ± 0.3 kcal/mol

* * *

From FC#CSN1NO1
* N=[N+]([O-])SC#CF, activation energy 28.7 ± 2.1 kcal/mol, ΔE -45.7 ± 0.5 kcal/mol

* * *

From CCCC(CC)OC=O
* CC/C=C\CC.O=CO, activation energy 51.9 ± 0.4 kcal/mol, ΔE 18.3 ± 0.4 kcal/mol
* C/C=C\CCC.O=CO, activation energy 52.2 ± 0.4 kcal/mol, ΔE 17.9 ± 0.4 kcal/mol
* CCCC(O)CC.[C-]#[O+], activation energy 71.9 ± 0.4 kcal/mol, ΔE 13.3 ± 0.4 kcal/mol
* CCCCCC.O=C=O, activation energy 77.0 ± 0.4 kcal/mol, ΔE -15.7 ± 0.4 kcal/mol
* CCC[C@@H]1OCO[C@H]1C, activation energy 103.9 ± 2.0 kcal/mol, ΔE 16.3 ± 0.4 kcal/mol
* CCCC(=O)CC.[CH]O, activation energy 107.4 ± 0.5 kcal/mol, ΔE 84.5 ± 0.4 kcal/mol

* * *

From C/N=C(\Cl)C(C)(O)/C=C/N
* CN[C@@]1(Cl)O[C@@]1(C)/C=C/N, activation energy 48.8 ± 0.7 kcal/mol, ΔE 16.4 ± 0.7 kcal/mol
* CN[C@@]1(Cl)[C@@H](C=N)[C@]1(C)O, activation energy 59.5 ± 0.7 kcal/mol, ΔE 16.8 ± 0.7 kcal/mol
* C/N=C(\Cl)C(C)=O.C=CN, activation energy 69.7 ± 0.7 kcal/mol, ΔE 15.5 ± 0.7 kcal/mol
* C/N=C(\Cl)C(C)=C=CN.O, activation energy 80.5 ± 0.7 kcal/mol, ΔE 30.1 ± 0.7 kcal/mol
* C.C/N=C(\Cl)C(=O)/C=C/N, activation energy 92.4 ± 0.7 kcal/mol, ΔE 5.7 ± 0.7 kcal/mol

* * *

From C[C@@H]1C[C@@]12NC(=O)O2
* CC1CC1=N.O=C=O, activation energy 37.3 ± 0.6 kcal/mol, ΔE -3.9 ± 0.6 kcal/mol
* CC1CC1=O.N=C=O, activation energy 44.4 ± 0.6 kcal/mol, ΔE 15.0 ± 0.6 kcal/mol
* CC(C)C(=O)N=C=O, activation energy 71.0 ± 0.6 kcal/mol, ΔE -35.8 ± 0.6 kcal/mol

* * *

From CC(=S)OC1=NC1
* CC(=S)CN=C=O, activation energy 45.7 ± 0.5 kcal/mol, ΔE -47.7 ± 0.5 kcal/mol
* C=C=S.O=C1CN1, activation energy 49.0 ± 0.5 kcal/mol, ΔE 15.7 ± 0.5 kcal/mol
* C=C(S)OC1=NC1, activation energy 63.2 ± 0.5 kcal/mol, ΔE 10.5 ± 0.5 kcal/mol

* * *

From C=CNC#CS
* SC1=[C-][NH+]=CC1, activation energy 37.5 ± 0.4 kcal/mol, ΔE 12.1 ± 0.4 kcal/mol
* C=C[NH+]=C=C[S-], activation energy 40.6 ± 0.4 kcal/mol, ΔE 12.3 ± 0.5 kcal/mol
* C#C.N=C=CS, activation energy 64.2 ± 0.4 kcal/mol, ΔE 26.5 ± 0.4 kcal/mol
* C/C=N/C#CS, activation energy 65.3 ± 0.4 kcal/mol, ΔE -4.5 ± 0.4 kcal/mol

* * *

From CC(Cl)CS
* CC(S)CCl, activation energy 49.5 ± 0.4 kcal/mol, ΔE 0.9 ± 0.3 kcal/mol
* C=CCS.Cl, activation energy 56.2 ± 0.3 kcal/mol, ΔE 21.4 ± 0.3 kcal/mol
* C/C=C\S.Cl, activation energy 58.8 ± 0.4 kcal/mol, ΔE 19.0 ± 0.3 kcal/mol
* C/C=C/S.Cl, activation energy 59.0 ± 0.4 kcal/mol, ΔE 19.4 ± 0.3 kcal/mol
* CC1CS1.Cl, activation energy 60.0 ± 0.4 kcal/mol, ΔE 16.3 ± 0.3 kcal/mol
* SCCCCl, activation energy 76.9 ± 0.3 kcal/mol, ΔE 1.9 ± 0.3 kcal/mol
* C=C(C)Cl.S, activation energy 77.9 ± 0.4 kcal/mol, ΔE 20.6 ± 0.4 kcal/mol
* C=S.CCCl, activation energy 87.9 ± 0.4 kcal/mol, ΔE 28.9 ± 0.4 kcal/mol

* * *

From C=NOC(=C)Br
* C#N.CC(=O)Br, activation energy 18.4 ± 0.5 kcal/mol, ΔE -50.1 ± 0.4 kcal/mol
* C=NCC(=O)Br, activation energy 24.8 ± 2.1 kcal/mol, ΔE -46.8 ± 0.4 kcal/mol
* C#CBr.CN=O, activation energy 81.6 ± 0.4 kcal/mol, ΔE 49.1 ± 0.4 kcal/mol

* * *

From CC#CC(=O)NC(C)CC
* CC#C/C(O)=N\C(C)CC, activation energy 45.4 ± 0.7 kcal/mol, ΔE 11.2 ± 0.7 kcal/mol
* C=C=C=C(O)NC(C)CC, activation energy 54.4 ± 0.7 kcal/mol, ΔE 31.8 ± 0.7 kcal/mol
* C#CC.CCC(C)N=C=O, activation energy 72.3 ± 0.7 kcal/mol, ΔE 17.3 ± 0.7 kcal/mol
* CC1=C=C(O)NC(C)CC1, activation energy 102.7 ± 0.7 kcal/mol, ΔE 16.4 ± 0.7 kcal/mol